Computed reactions and barriers (electronic energies, gas phase; ±0.6 kcal/mol)

O=[C:1]1[O:2]C([O-])=C[CH:3]1[NH2:4] → O=[C:1](/[CH:3]=C\C([O-])=[O:2])[NH2:4] (rearrangement): broken C1–O2, C3–N4; formed C1–N4; barrier 34 kcal/mol, ΔE = -18 kcal/mol

N[CH:2]1C=C([O-])O[C:1]1=O → N[C:2]1=CC(=O)O[CH:1]1[O-] ([1,2] hydrogen shift): broken C2–H3; formed C1–H3; barrier 40 kcal/mol, ΔE = +8 kcal/mol

O=[C:1]1[O:2][C:3]([O-])=C[CH:4]1[NH2:5] → O=[C:1]([O-:2])[NH2+:5]/[CH:4]=C\[C-:3]=O (rearrangement): broken C1–C4, O2–C3; formed C1–N5; barrier 74 kcal/mol, ΔE = +64 kcal/mol